[R]CC(=O)Cl with 1,3-butadiene: computed barriers for 5 substituents R (gas phase, no zero-point energy; relative to separate molecules; lowest routes found; machine-learned potential, ±3 kJ/mol)

R = bromo: C=CC=C.O=C(Cl)CBr → C=CC(Cl)CC(=O)CBr

R,barrier / kJ/mol,reaction energy / kJ/mol
fluoro,145,-72
silyl,146,-64
bromo,148,-74
vinyl,156,-66
hydroxymethyl,162,-60